Computed reactions and their energies (electronic energies, gas phase; relative to separate molecules; products apart, ions in contact; closed-shell steps only; from a machine-learned potential, ±0.6 kcal/mol)

From CN(C)C(C)(Cl)ON
- C=C(ON)N(C)C.Cl: ΔE 22.4 kcal/mol  (loss of hydrogen chloride)
- C=C(ON)[NH+](C)C.[Cl-]: ΔE 33.0 kcal/mol  (loss of chloride)
- C=C(Cl)ON.CNC: ΔE 31.8 kcal/mol  (loss of dimethylamine)
- C/N=C(\C)Cl.CON: ΔE 22.9 kcal/mol

From C=C(Cl)C(C)(F)/C=C\F
- C=C(Cl)C(=C)/C=C\F.F: ΔE 12.2 kcal/mol  (loss of hydrogen fluoride)
- C=C(Cl)C(C)=C=CF.F: ΔE 25.0 kcal/mol  (loss of hydrogen fluoride)
- C[C@]1(F)[C@@H]2[C@H](F)C[C@@]21Cl: ΔE 11.3 kcal/mol
- C#CC(C)(F)/C=C\F.Cl: ΔE 33.8 kcal/mol  (loss of hydrogen chloride)
- C#CCl.C/C(F)=C\CF: ΔE 44.8 kcal/mol

From O=C(O)C(Cl)CCC[O-]
- O=C(O)/C=C/CCO.[Cl-]: ΔE -39.5 kcal/mol  (loss of chloride)
- C=O.O=C(O)C1CC1.[Cl-]: ΔE -30.9 kcal/mol
- O=C(O)[C@H]1C[C@@H]1CO.[Cl-]: ΔE -29.9 kcal/mol  (loss of chloride)
- O=C(O)[C@H]1C[C@H]1CO.[Cl-]: ΔE -37.5 kcal/mol  (loss of chloride)
- O=C(O)C(Cl)C[CH-]CO: ΔE 20.9 kcal/mol  ([1,3] hydrogen shift)
- C1COC1.[O-]/C(O)=C/Cl: ΔE 19.7 kcal/mol

From CONC(C)/C(S)=C\N
- CC(=N)/C(S)=C\N.CO: ΔE -29.8 kcal/mol  (loss of methanol)

From CB/C(=C/S)NC
- CB/C(=C/[S-])[NH2+]C: ΔE -1.5 kcal/mol  ([1,4] hydrogen shift)

From O=CC(Cl)CCC[O-]
- [O-]/C=C(\Cl)CCCO: ΔE -10.6 kcal/mol  ([1,5] hydrogen shift)
- O=C/C=C/CCO.[Cl-]: ΔE -45.6 kcal/mol  (loss of chloride)
- O=C/C=C\CCO.[Cl-]: ΔE -42.5 kcal/mol  (loss of chloride)

From C=C1[C@H](PCl)CCO[C@H]1C=O
- O[C@H]1CC2=C(PCl)CCO[C@H]21: ΔE 10.7 kcal/mol
- C=C(/C=C\O)C(CC=O)PCl: ΔE 4.4 kcal/mol
- C/C(=C/C=O)C(CC=O)PCl: ΔE -2.5 kcal/mol
- O=C[C@]12C[C@H]1[C@H](PCl)CCO2: ΔE 4.8 kcal/mol
- O=C[C@@H]1OCC[C@@H]2[C@H]1CP2Cl: ΔE -9.2 kcal/mol
- C#CC(CCO/C=C/O)PCl: ΔE 43.9 kcal/mol
- C=C1[C@H](PCl)[C@@H]2CO[C@H]1[C@@H]2O: ΔE -0.7 kcal/mol
- C=C[C@@H](PCl)C(=C)[C@@H](O)C=O: ΔE 12.1 kcal/mol

From C/C(Cl)=C(/Br)N1OS1.NC1(C=S)CC1
- C=C(Cl)[C@](Br)([C@@H](S)C1(N)CC1)N1OS1: ΔE -9.8 kcal/mol  (addition)